Loss of hydrogen chloride: 6 computed examples (gas phase, electronic energies; products apart; closed-shell steps only; ±0.6 kcal/mol)

reaction energy, barrier in kcal/mol
C#COC(O)(Cl)OC>>C#COC(=O)OC.Cl  -8.3  19.3
C[C@@H](Cl)O[C@H](P)NO>>C=COC(P)NO.Cl  21.2  44.0
C=C(C)C[C@@](O)(F)[C@H](Cl)CC>>C=C(C)CC(O)(F)/C=C\C.Cl  22.9  70.0
C[C@@]1([C@@H](O)Cl)CNCO1>>CC1(C=O)CNCO1.Cl  14.5  39.1
F[C@@]12C[C@@H]1C[C@@H](Cl)O2>>Cl.F[C@@]12C[C@@H]1C=CO2  17.2  46.5
C[C@@H](S)[C@H](N)Cl>>C/C(S)=C/N.Cl  17.4  31.4